Calculated barriers (gas phase, electronic energies; ±3 kJ/mol)

Reactions of CC[C@](C)(Br)C[C@H](C)Cl
→ Br.C=C(CC)CC(C)Cl: barrier 201 kJ/mol  (loss of hydrogen bromide)
→ C=CCC(C)(Br)CC.Cl: barrier 242 kJ/mol  (loss of hydrogen chloride)
→ C/C=C\C(C)(Br)CC.Cl: barrier 246 kJ/mol  (loss of hydrogen chloride)
→ CC/C(C)=C/C(C)Br.Cl: barrier 253 kJ/mol  (loss of hydrogen chloride)
→ CC[C@H](CBr)C[C@H](C)Cl: barrier 283 kJ/mol
→ CC[C@](C)(Br)[C@H](C)CCl: barrier 346 kJ/mol